Calculated reactions and barriers (gas phase, no zero-point energy; relative to separate molecules; products apart, ions in contact; closed-shell steps only)

NC#CC(=O)[O:1][N:2]1CCC[S:3]1 → NC#CC(=O)[O:1][S:3]1=[N:2]CCC1 ([1,2] shift of a group): broken O1-N2; formed O1-S3; barrier 21.1 ± 0.8 kcal/mol, ΔE -10.9 ± 0.8 kcal/mol

C(#C[NH2:1])C(ON1CCCS1)=[O:2] → C(=C=[NH:1])=C(ON1CCCS1)[OH:2] ([1,5] hydrogen shift): broken N1-H3; formed O2-H3; barrier 47.5 ± 0.8 kcal/mol, ΔE 16.4 ± 0.8 kcal/mol

C(#C[NH2:1])C(=[O:2])[O:3][N:4]1CCCS1 → C(=C=[NH:1])=C([OH:2])[O-:3].C1C[S+]=[N:4]C1 (fragmentation): broken N1-H5, O3-N4; formed O2-H5; barrier 55.3 ± 0.8 kcal/mol, ΔE 23.8 ± 0.8 kcal/mol

O=C(ON1CCCS1)[C:2]#C[NH2:1] → O=C(ON1CCCS1)[CH:2]=C=[NH:1] (rearrangement): broken N1-H3; formed C2-H3; barrier 75.6 ± 0.8 kcal/mol, ΔE -16.1 ± 0.8 kcal/mol

CC[NH:1][O:2]C1=[CH:3]CCCC1=O → CC[NH:1][CH:3]1CCCC(=O)C1=[O:2] ([1,3] shift of a group): broken N1-O2; formed N1-C3; barrier 38.6 ± 2.1 kcal/mol, ΔE -37.2 ± 0.8 kcal/mol

CC1(N)C[CH2:2]SBC1=[CH2:1] → CC1(N)C[CH:2]=[S+][BH-]=C1[CH3:1] ([1,5] hydrogen shift): broken C2-H3; formed C1-H3; barrier 68.1 ± 0.6 kcal/mol, ΔE 39.1 ± 0.6 kcal/mol

CC1([NH2:3])CCSB[C:2]1=[CH2:1] → C[C@]12CCSB[C@@:2]1([CH3:1])[NH:3]2 (rearrangement): broken N3-H4; formed C1-H4, C2-N3; barrier 73.7 ± 0.6 kcal/mol, ΔE 10.5 ± 0.6 kcal/mol

C=C1BSCC[C:1]1([CH3:2])[NH2:3] → C=C1BSCC[C:1]1=[CH2:2].[NH3:3] (loss of ammonia): broken C1-N3, C2-H4; formed N3-H4; barrier 74.7 ± 0.6 kcal/mol, ΔE 15.1 ± 0.6 kcal/mol

C=C1C(C)(N)C[CH2:3][S:2][BH:1]1 → C=C(C(C)(N)C[CH3:3])[B:1]=[S:2] (rearrangement): broken B1-H4, S2-C3; formed C3-H4; barrier 79.8 ± 2.1 kcal/mol, ΔE 0.6 ± 0.6 kcal/mol

C=[C:1]1BSCC[C:2]1(C)[NH2:3] → C=[CH:1]BSCC[C:2](C)=[NH:3] (rearrangement): broken C1-C2, N3-H4; formed C1-H4; barrier 100.3 ± 0.6 kcal/mol, ΔE 16.9 ± 0.6 kcal/mol

C=C1BSC[CH2:1][C:2]1(C)[NH2:3] → C=C(BSC[CH3:1])[C:2](C)=[NH:3] (rearrangement): broken C1-C2, N3-H4; formed C1-H4; barrier 101.0 ± 0.6 kcal/mol, ΔE 14.1 ± 0.6 kcal/mol

O[C:1]1(O)[O:2][CH:3]1F.[O-][C:6]12[N+](Br)=[S:4]1#[C:5]2 → O=[C:6]1N(Br)[S:4]/[C:5]1=[CH:3]/F.O[C:1](O)=[O:2] (exchange): broken C1-C3, O2-C3, S4-C6; formed C3-C5; barrier 15.6 ± 0.8 kcal/mol, ΔE -85.3 ± 0.8 kcal/mol

Br[N+]1=[S:2]2#[C:3][C:4]12[O-:5].OC1([OH:1])OC1F → O[C@]1([O:1][C:3]2=[C:4]([OH:5])N(Br)[S:2]2)O[C@H]1F (two become one): broken O1-H6, S2-C4; formed O1-C3, H6-O5; barrier 19.5 ± 0.8 kcal/mol, ΔE -32.6 ± 0.9 kcal/mol

OC1([OH:1])OC1F.[O-][C:5]12[N+:2](Br)=[S:3]1#[C:4]2 → O=[C:5]([NH:2]Br)[C:4]([O:1][C@]1(O)O[C@H]1F)=[S:3] (two become one): broken O1-H6, N2-S3, S3-C5; formed O1-C4, H6-N2; barrier 23.4 ± 0.8 kcal/mol, ΔE -79.4 ± 0.8 kcal/mol